Computed reactions and barriers (gas phase, electronic energies; products apart; closed-shell steps only)

reactant: O=[c:1]1[cH:2][n:3][cH:4][n:5][o:6]1
product: O=[C:1]=[O:6].[CH:2]#[N:3].[CH:4]#[N:5]
bonds: broken C1–C2, N3–C4, N5–O6
barrier: 48.6 ± 2.1 kcal/mol
reaction energy: -36.7 ± 0.5 kcal/mol

reactant: O=c1cn[cH:1][n:2][o:3]1
product: O=C1C=N[C:1](=[NH:2])[O:3]1
bonds: broken C1–H4, N2–O3; formed C1–O3, N2–H4
barrier: 66.7 ± 0.5 kcal/mol
reaction energy: -39.2 ± 0.5 kcal/mol

reactant: c1noc(=[O:1])[cH:2]n1
product: C1=NOC([OH:1])=[C:2]=N1
bonds: broken C2–H3; formed O1–H3
barrier: 71.8 ± 0.5 kcal/mol
reaction energy: 60.4 ± 0.5 kcal/mol

reactant: c1n[cH:3][c:2](=[O:1])[o:5][n:4]1
product: c1n[cH:3][o:1][c:2](=[O:5])[n:4]1
bonds: broken C2–C3, N4–O5; formed O1–C3, C2–N4
barrier: 92.3 ± 0.5 kcal/mol
reaction energy: -39.9 ± 0.5 kcal/mol

reactant: O=[c:1]1[cH:2]ncn[o:3]1
product: O=[CH:1][c:2]1ncn[o:3]1
bonds: broken C1–O3, C2–H4; formed C1–H4, C2–O3
barrier: 92.9 ± 0.5 kcal/mol
reaction energy: -9.2 ± 0.5 kcal/mol

reactant: C[S:1][CH:2]1C(N)=C(SCN)S[NH:3]1
product: C[SH:1].NCSc1s[n:3][cH:2]c1N
bonds: broken S1–C2, N3–H4; formed S1–H4
barrier: 34.8 ± 0.8 kcal/mol
reaction energy: -5.1 ± 0.8 kcal/mol

reactant: CSC1NSC([S:1][CH2:2][NH2:3])=[C:4]1N
product: CS[C@H]1NSC(=[S:1])[C@H:4]1N.[CH2:2]=[NH:3]
bonds: broken S1–C2, N3–H5; formed C4–H5
barrier: 39.2 ± 0.8 kcal/mol
reaction energy: 18.5 ± 0.8 kcal/mol

reactant: CSC1NSC([S:1][CH2:2]N)=[C:3]1N
product: CS[C@H]1NSC(=[S:1])[C@:3]1(N)[CH2:2]N
bonds: broken S1–C2; formed C2–C3
barrier: 40.1 ± 0.8 kcal/mol
reaction energy: -6.1 ± 0.8 kcal/mol

reactant: CSC1NSC([S:1][CH2:2][NH2:3])=[C:4]1N
product: CS[C@@H]1NSC(=[S:1])[C@H:4]1N.[CH2:2]=[NH:3]
bonds: broken S1–C2, N3–H5; formed C4–H5
barrier: 40.9 ± 0.8 kcal/mol
reaction energy: 20.0 ± 0.8 kcal/mol

reactant: CS[CH:1]1N[S:2]C(SCN)=C1N
product: CS[C:1]1=C(N)[C-](SCN)[SH+:2]N1
bonds: broken C1–H3; formed S2–H3
barrier: 53.4 ± 0.8 kcal/mol
reaction energy: 40.6 ± 0.8 kcal/mol

reactant: NCSC1=C(N)C([S:2][CH3:1])[NH:3]S1
product: NCSC1=C(N)C([S-:2])[NH+:3]([CH3:1])S1
bonds: broken C1–S2; formed C1–N3
barrier: 62.1 ± 0.8 kcal/mol
reaction energy: 17.2 ± 0.8 kcal/mol

reactant: CC[C@H](C[Si@@H:1](C)O)[C:2](C)=[S:3]
product: CC[C@@H]1C[Si@@:1](C)(O)[S:3][C@@H:2]1C
bonds: broken Si1–H4; formed Si1–S3, C2–H4
barrier: 32.7 ± 0.7 kcal/mol
reaction energy: -37.6 ± 0.7 kcal/mol

reactant: CC[C@H](C[Si@@H](C)[OH:1])[C:2](C)=[S:3]
product: CC[C@@H]1C[Si@@H](C)[O:1][C@:2]1(C)[SH:3]
bonds: broken O1–H4; formed O1–C2, S3–H4
barrier: 35.3 ± 0.7 kcal/mol
reaction energy: -3.4 ± 0.7 kcal/mol

reactant: CC[C@H](C[Si@@H](C)O)C([CH3:1])=[S:2]
product: CC[C@H](C[Si@@H](C)O)C(=[CH2:1])[SH:2]
bonds: broken C1–H3; formed S2–H3
barrier: 59.6 ± 0.7 kcal/mol
reaction energy: 7.0 ± 0.7 kcal/mol

reactant: CC[C@H](C[Si@H](O)[CH3:1])[C:2](C)=[S:3]
product: CC[C@@H]1C[Si@H](O)[CH2:1][C@:2]1(C)[SH:3]
bonds: broken C1–H4; formed C1–C2, S3–H4
barrier: 67.2 ± 0.7 kcal/mol
reaction energy: -8.8 ± 0.7 kcal/mol

reactant: C[Si@@H](O)C[C@@H:2]([CH2:1]C)[C:3](C)=S
product: C[CH:3]=S.C[SiH](O)C/[CH:2]=[CH:1]/C
bonds: broken C1–H4, C2–C3; formed C3–H4
barrier: 69.1 ± 2.1 kcal/mol
reaction energy: 27.3 ± 0.7 kcal/mol

reactant: CC[C@H](C[Si@@H:1]([CH3:2])[OH:3])C(C)=[S:4]
product: CC[C@@H]1C[Si@@H:1]([O-:3])[S+:4]=C1C.[CH4:2]
bonds: broken Si1–C2, O3–H5; formed Si1–S4, C2–H5
barrier: 69.2 ± 0.7 kcal/mol
reaction energy: 28.8 ± 0.7 kcal/mol

reactant: C=C([SH:1])[C:2](OC)=[CH2:3]
product: C=C1[S:1][C:2]1(OC)[CH3:3]
bonds: broken S1–H4; formed S1–C2, C3–H4
barrier: 37.7 ± 0.5 kcal/mol
reaction energy: 6.8 ± 0.5 kcal/mol

reactant: COC(C(S)=[CH2:1])=[CH2:2]
product: COC1=C(S)[CH2:1][CH2:2]1
bonds: formed C1–C2
barrier: 41.7 ± 0.5 kcal/mol
reaction energy: 5.8 ± 0.5 kcal/mol

reactant: C=C(OC)C(=[CH2:1])[SH:2]
product: C=C(OC)C([CH3:1])=[S:2]
bonds: broken S2–H3; formed C1–H3
barrier: 55.0 ± 0.5 kcal/mol
reaction energy: -3.7 ± 0.5 kcal/mol

reactant: C=[C:2](C(S)=[CH2:1])[O:3][CH3:4]
product: C=[C:2]=C(S)[CH3:1].[O:3]=[CH2:4]
bonds: broken C2–O3, C4–H5; formed C1–H5
barrier: 64.6 ± 0.5 kcal/mol
reaction energy: 27.3 ± 0.5 kcal/mol

reactant: CC(C)(F)C(C)([BH:1]C)[CH2:2]N
product: CC(C)(F)C(C)([BH2-:1]C)[CH:2]=[NH2+]
bonds: broken C2–H3; formed B1–H3
barrier: 18.2 ± 0.7 kcal/mol
reaction energy: 14.8 ± 0.7 kcal/mol

reactant: CC(C)(F)[C:2](C)([BH:1]C)[CH2:3]N
product: CC(C)(F)/[C:2](C)=[CH:3]/N.C[BH2:1]
bonds: broken B1–C2, C3–H4; formed B1–H4
barrier: 19.5 ± 0.7 kcal/mol
reaction energy: 24.2 ± 0.7 kcal/mol

reactant: CC(C)(F)[C:2](C)([BH:1]C)[CH2:3]N
product: CC(C)(F)[CH:2](C)[B:1](C)[CH2:3]N
bonds: broken B1–H4, C2–C3; formed B1–C3, C2–H4
barrier: 44.1 ± 0.7 kcal/mol
reaction energy: -9.1 ± 0.7 kcal/mol

reactant: C=C(C[SiH2:1]N)C(N)[C:2]#[N:3]
product: C=C1C[Si@H:1](N)[N:3]=[CH:2][C@@H]1N
bonds: broken Si1–H4; formed Si1–N3, C2–H4
barrier: 59.3 ± 0.7 kcal/mol
reaction energy: -18.2 ± 0.6 kcal/mol

reactant: C=C(C[SiH2:1]N)[CH:2](C#N)[NH2:3]
product: C=C(C[SiH:1](N)[NH2:3])[CH2:2]C#N
bonds: broken Si1–H4, C2–N3; formed Si1–N3, C2–H4
barrier: 76.7 ± 2.1 kcal/mol
reaction energy: -33.2 ± 0.6 kcal/mol

reactant: N[SiH2]C[C:2](=[CH2:1])[CH:3](N)C#[N:4]
product: N[CH:3]=C=[NH:4].N[SiH2]C[C:2]#[CH:1]
bonds: broken C1–H5, C2–C3; formed N4–H5
barrier: 84.6 ± 0.6 kcal/mol
reaction energy: 66.4 ± 0.6 kcal/mol